Isomers by computed energy, eV (gas phase, electronic energies; best shapes found; ±0.03 eV)

C=C=C1C(Cl)=C(CC)C1C < C=C=C=C(Cl)/C(=C\C)CC < CCC1=C(Cl)C#CCC1C
0.00, 0.20, 0.81